Computed reactions and their energies (gas phase, no zero-point energy; products apart; closed-shell steps only; machine-learned potential, ±3 kJ/mol)

reaction, reaction energy (kJ/mol)
NC/N=C(\C#CS)C[SiH3] >> N/C=N/C(=C=CS)C[SiH3]  -43
NC/N=C(\C#CS)C[SiH3] >> NC/N=C(\C=C=S)C[SiH3]  -65
CO/N=C/[C@@H](C)[C@H](C)Cl >> C=CC(C)/C=N/OC.Cl  88
CO/N=C/[C@@H](C)[C@H](C)Cl >> CO.C[C@H](Cl)[C@H](C)C#N  -112
CO/N=C/[C@@H](C)[C@H](C)Cl >> CON/C=C(/C)C(C)Cl  50
CO/N=C/[C@@H](C)[C@H](C)Cl >> CON/C=C(\C)C(C)Cl  47